Calculated reaction energies (gas phase, electronic energies; ±1.8 kJ/mol)

reactant: S=[C:2]=C=C=C[NH2:1]
product: S=[CH:2]C#CC=[NH:1]
bonds: broken N1–H3; formed C2–H3
reaction energy: -18 kJ/mol

reactant: S=C=C=[C:2]=C[NH2:1]
product: S=C=C=[CH:2]C=[NH:1]
bonds: broken N1–H3; formed C2–H3
reaction energy: -39 kJ/mol

reactant: S=[C:4]=[C:3]=[C:2]=C[NH2:1]
product: S=[C:4]1[C:2](C=[NH:1])=[CH:3]1
bonds: broken N1–H5; formed C2–C4, C3–H5
reaction energy: +6 kJ/mol

reactant: N[CH:1]=[C:2]=[C:3]=[C:4]=S
product: N[CH:1]1[C:2]2=[C:3]1[C:4]2=S
bonds: formed C1–C3, C2–C4
reaction energy: +176 kJ/mol

reactant: S=C=C=[C:3]=[CH:2][NH2:1]
product: S=C=C=[C:3]1[NH:1][CH2:2]1
bonds: broken N1–H4; formed N1–C3, C2–H4
reaction energy: +58 kJ/mol

reactant: NC=[C:1]=[C:2]=[C:3]=[S:4]
product: N/C=[C:1]1\[C:3]2=[C-:2][S+:4]12
bonds: broken C1–C2; formed C1–C3, C1–S4, C2–S4
reaction energy: +234 kJ/mol